[R]NC(=S)NF ([1,3] hydrogen shift): calculated barriers against R (gas phase, no zero-point energy; closed-shell steps only; lowest routes found; from a machine-learned potential)

R = 4-methylphenyl: Cc1ccc(NC(=S)NF)cc1 → Cc1ccc(/N=C(/S)NF)cc1

barrier, eV
FNC(=S)N[SiH3] → FN/C(S)=N\[SiH3]: 1.74 ± 0.02
O=C(O)CNC(=S)NF → O=C(O)C/N=C(/S)NF: 1.80 ± 0.03
NNC(=S)NF → N/N=C(/S)NF: 1.80 ± 0.02
Cc1ccc(NC(=S)NF)cc1 → Cc1ccc(/N=C(/S)NF)cc1: 1.83 ± 0.04
NC(=S)NF → N=C(S)NF: 1.84 ± 0.02
C=C(C)NC(=S)NF → C=C(C)/N=C(/S)NF: 1.86 ± 0.03